Calculated reaction path (gas phase, electronic energies; from a machine-learned potential, ±3 kJ/mol)

N#CC1(C#N)CC2CN2S1 → CC1=NSC(C#N)(C#N)C1

15
reactant, positions in Å
N 0.13 3.24 1.39
C 0.24 2.11 1.18
C 0.35 0.68 0.88
C 1.49 0.09 1.60
N 2.39 -0.41 2.12
C 0.48 0.41 -0.64
C -0.03 -1.01 -0.86
C -1.46 -1.19 -1.15
N -0.95 -1.47 0.21
S -1.20 -0.18 1.34
H 1.51 0.52 -0.96
H -0.14 1.14 -1.16
H 0.69 -1.75 -1.16
H -1.80 -2.07 -1.67
H -2.06 -0.30 -1.28

15
transition state, 191 kJ/mol above the reactant
N -0.46 2.39 2.85
C -0.17 1.51 2.15
C 0.15 0.40 1.26
C 1.56 0.01 1.39
N 2.67 -0.33 1.42
C -0.18 0.68 -0.21
C -0.43 -0.69 -0.83
C -0.63 -0.76 -2.28
N -0.96 -1.60 0.05
S -0.93 -1.07 1.61
H -1.12 1.24 -0.26
H 0.61 1.24 -0.70
H 0.56 -1.19 -1.20
H -0.03 -0.10 -2.89
H -1.03 -1.66 -2.71

15
product, -122 kJ/mol relative to the reactant
N -0.53 2.47 2.77
C -0.20 1.55 2.15
C 0.18 0.39 1.35
C 1.56 -0.01 1.65
N 2.66 -0.34 1.84
C 0.01 0.63 -0.16
C -0.49 -0.67 -0.75
C -0.46 -0.90 -2.22
N -1.01 -1.52 0.06
S -0.96 -1.03 1.67
H -0.74 1.41 -0.33
H 0.95 0.96 -0.62
H 0.57 -0.96 -2.57
H -0.94 -0.08 -2.75
H -0.97 -1.83 -2.46

Changing bonds at start, saddle and product (Å; atoms numbered as listed): C7-H13 1.08, 1.17, 2.13; C8-N9 1.48, 2.49, 2.42; C8-H13 2.23, 1.66, 1.09


C=C1CC1N(S)CC → C/C=N\S.CC1=CC1

19
reactant, positions in Å
C 0.28 1.14 -2.45
C 0.94 0.52 -1.49
C 1.97 0.62 -0.43
C 1.09 -0.63 -0.59
N 0.07 -1.02 0.37
S -1.06 -2.06 -0.36
C -0.51 0.07 1.16
C -1.43 -0.43 2.25
H 0.54 2.15 -2.76
H -0.54 0.66 -2.97
H 3.01 0.49 -0.70
H 1.79 1.31 0.38
H 1.60 -1.49 -0.98
H -1.60 -1.22 -1.28
H 0.32 0.60 1.62
H -1.04 0.78 0.51
H -0.92 -1.18 2.86
H -1.72 0.40 2.89
H -2.33 -0.88 1.84

19
transition state, 239 kJ/mol above the reactant
C -0.20 1.18 -1.45
C 1.05 0.42 -1.46
C 2.17 0.51 -0.48
C 1.39 -0.75 -0.79
N 0.31 -1.13 0.54
S -0.71 -2.41 -0.03
C -0.24 -0.23 1.33
C -1.69 -0.11 1.70
H -0.05 2.22 -1.76
H -0.99 0.74 -2.06
H 3.18 0.62 -0.83
H 1.99 0.95 0.50
H 1.69 -1.75 -1.06
H -1.20 -1.81 -1.12
H 0.47 0.44 1.80
H -0.56 1.21 -0.40
H -1.92 -0.77 2.55
H -1.91 0.91 2.01
H -2.35 -0.39 0.89

19
product, 67 kJ/mol relative to the reactant
C 0.16 0.95 -2.26
C 1.29 0.07 -1.91
C 2.58 0.01 -1.12
C 1.91 -1.07 -1.94
N -0.47 0.01 1.12
S -1.12 -1.44 0.50
C -1.03 0.48 2.17
C -2.19 -0.12 2.89
H 0.52 1.84 -2.78
H -0.56 0.43 -2.89
H 3.46 0.50 -1.51
H 2.53 -0.04 -0.04
H 1.97 -2.08 -2.28
H -0.21 -1.52 -0.49
H -0.60 1.40 2.54
H -0.34 1.28 -1.34
H -1.97 -1.16 3.17
H -2.44 0.44 3.79
H -3.07 -0.14 2.24

Bond lengths, start to saddle to product (Å; atoms in order): C4-N5 1.45, 1.76, 4.02; C7-H16 1.10, 2.27, 3.67; C1-H16 3.26, 1.12, 1.09